Isomers by computed energy, kcal/mol (gas phase, no zero-point energy; best shapes found; ±0.4 kcal/mol)

N=C1C=CC=N1  0.0
C=C/C=N\C#N  9.1
C=C=CN=C=N  33.0
C1=NC=CCN=1  41.4